[3+2] cycloaddition, calculated (gas phase, electronic energies; relative to separate molecules; ±3 kJ/mol)

reaction energy, barrier in kJ/mol
- C=[O+][O-].O=CCc1ccncc1 → O=CC[C@]12C=CN=C[C@H]1COO2: -145, 17
- C=[N+](C)[O-].O=CCO → CN1COC(CO)O1: -79, 25
- C=[O+][O-].Nc1ccc(CC=O)cc1 → N[C@]12C=CC(CC=O)=C[C@H]1OOC2: -119, 34
- C#[N+][O-].N#CCCC=O → N#CCCC1OC=NO1: -152, 59
- C=[N+]=[N-].CC(=O)c1ccco1 → CC(=O)[C@]12N=NC[C@H]1C=CO2: -80, 76
- CN=[N+]=[N-].O=CCc1ccncc1 → CN1N=NOC1Cc1ccncc1: 2, 86
- C#[N+][O-].O=CCC(=O)O → O=CCC1(O)OC=NO1: -104, 89
- C#[N+][O-].CC(=O)C(=O)O → CC(=O)C1(O)OC=NO1: -109, 91
- CC(=O)Cl.O=[O+][O-] → CC1(Cl)OOOO1: 65, 128
- CN=[N+]=[N-].O=CCc1ccncc1 → CN1N=N[C@H]2C=NC=C[C@]21CC=O: 26, 136